Calculated reaction path (gas phase, electronic energies; machine-learned potential, ±3 kJ/mol)

C=C1NC[C@@H](N)O[C@@H]1C → C=C(NCC=N)C(C)O

Reactant (Å):
C -1.576 1.948 -0.803
C -0.665 1.046 -0.426
N 0.596 1.370 0.085
C 1.032 0.578 1.231
C 0.915 -0.892 0.900
N 1.254 -1.681 2.042
O -0.424 -1.181 0.495
C -0.865 -0.433 -0.639
C -0.197 -0.909 -1.924
H -1.401 3.010 -0.692
H -2.498 1.632 -1.266
H 0.690 2.362 0.248
H 0.427 0.775 2.127
H 2.070 0.814 1.453
H 1.604 -1.143 0.089
H 1.238 -2.662 1.800
H 0.561 -1.542 2.766
H -1.934 -0.628 -0.695
H -0.691 -0.459 -2.783
H 0.853 -0.625 -1.957
H -0.278 -1.993 -1.997

Transition state (Å), 244 kJ/mol above it:
C -1.463 1.918 -0.580
C -0.571 0.950 -0.357
N 0.782 1.205 -0.052
C 1.230 0.644 1.220
C 1.506 -0.824 1.134
N 1.119 -1.571 2.176
O -0.070 -1.327 0.260
C -0.908 -0.512 -0.546
C -0.719 -0.919 -2.000
H -1.200 2.964 -0.493
H -2.469 1.676 -0.891
H 0.957 2.199 -0.074
H 0.508 0.795 2.029
H 2.162 1.136 1.505
H 2.277 -1.137 0.436
H 1.511 -2.504 2.113
H 0.001 -1.568 1.481
H -1.945 -0.677 -0.245
H -1.389 -0.356 -2.649
H 0.309 -0.721 -2.302
H -0.919 -1.983 -2.110

Product (Å), at +75 kJ/mol:
C -1.602 1.876 -0.437
C -0.720 0.878 -0.312
N 0.642 1.114 -0.022
C 1.193 0.617 1.243
C 1.842 -0.736 1.153
N 2.034 -1.413 2.209
O -0.738 -1.461 0.380
C -1.124 -0.540 -0.635
C -0.480 -1.028 -1.917
H -1.323 2.905 -0.258
H -2.613 1.679 -0.763
H 0.817 2.104 -0.090
H 0.459 0.603 2.052
H 1.975 1.319 1.539
H 2.161 -1.046 0.156
H 2.524 -2.278 1.993
H -1.156 -1.206 1.206
H -2.212 -0.551 -0.750
H -0.806 -0.417 -2.756
H 0.604 -0.966 -1.840
H -0.766 -2.063 -2.096

Bond lengths, start to saddle to product (Å; atoms in order): C5–O7 1.43, 1.87, 2.79; N6–H17 1.01, 1.32, 3.35; O7–H17 2.50, 1.25, 0.96